Calculated relative energies of isomers, eV (electronic energies, gas phase; best shapes found; from a machine-learned potential, ±0.02 eV)

isomer,energy
CC1(N)OCCO1,0.00
CC(=N)OCCO,0.07
C=C(N)OCCO,0.65